Loss of formaldehyde, calculated (electronic energies, gas phase; products apart; closed-shell steps only; from a machine-learned potential)

barrier, reaction energy in kcal/mol
N#Cc1ccc(/C=C/OCO)cc1 → C=O.N#Cc1ccc(/C=C/O)cc1: 50.7 ± 0.9, 14.5 ± 0.9
COC(Cl)/C(F)=C(/N)[SiH3] → C=O.NC([SiH3])/C(F)=C/Cl: 57.0 ± 0.7, 21.8 ± 0.6
C=C1CCNCN1CO → C=O.CC1=NCNCC1: 32.3 ± 0.6, 13.3 ± 0.6
CO/C=C/CCO → C=CCOC.C=O: 52.5 ± 0.3, 25.7 ± 0.3
C[Si](C)(C)CO/C=C\CCO → C=CCOC[Si](C)(C)C.C=O: 53.7 ± 0.8, 24.9 ± 0.8
COC1(C)N=CC1=N → C=O.CC1=NCC1=N: 49.9 ± 0.6, 11.7 ± 0.6
CS(=O)/C=C/OCO → C=O.CS(=O)CC=O: 37.5 ± 0.6, 8.0 ± 0.6
Nc1ccc(CO/C=C/CCO)cc1 → C=CCOCc1ccc(N)cc1.C=O: 53.9 ± 1.0, 25.4 ± 1.0
OCC/C=C\OCO → C/C=C\OCO.C=O: 92.2 ± 0.3, 20.3 ± 0.3
C=C(C)/C=C\OCO → C=C(C)/C=C\O.C=O: 49.7 ± 0.3, 13.7 ± 0.3
CC1(OCO)C=COC1 → C=O.CC1(O)C=COC1: 46.5 ± 0.4, 15.2 ± 0.4
C=COCF → C=CF.C=O: 80.1 ± 0.4, 18.8 ± 0.3
CC/C=C/OCOC → C=O.CC/C=C/OC: 81.2 ± 0.3, 15.0 ± 0.3
COC(Cl)(CN)/N=C/Br → C=O.NC/C(Cl)=N/CBr: 49.3 ± 0.6, 13.1 ± 0.6
COC/C=C/OCSC → C=CCOCSC.C=O: 52.2 ± 0.7, 12.0 ± 0.6